Loss of carbon monoxide, calculated reaction energy and barrier (gas phase, no zero-point energy; products apart; closed-shell steps only)

(reaction energy, barrier; kJ/mol)
CC1(N)N=CCOC1=O>>CC(=N)/N=C\CO.[C-]#[O+]  78 ± 3  251 ± 3
O=C(Cl)P1CO1>>O=PCCl.[C-]#[O+]  -38 ± 2  162 ± 2
O=C(Cl)P1CO1>>ClP1CO1.[C-]#[O+]  -58 ± 2  84 ± 2
C[C@@]1(O)C(=O)C[C@]1(F)CN>>C[C@@]1(O)C[C@]1(F)CN.[C-]#[O+]  51 ± 3  314 ± 9